Calculated barriers (electronic energies, gas phase; relative to separate molecules; machine-learned potential)

CN[C@H](NS)[C@H](C)F

| product | barrier (kcal/mol) | kind |
|---|---|---|
| CC(F)/C=N/S.CN | 48.5 ± 0.6 | loss of methylamine |
| C/N=C/C(C)F.NS | 64.5 ± 0.6 |  |

---

OC(F)OCF.OCN=C=S

| product | barrier (kcal/mol) | kind |
|---|---|---|
| OC/N=C(/S)OC(F)OCF | 44.6 ± 0.8 | addition |
| OCNC(=S)[C@H](F)O[C@H](O)F | 82.2 ± 0.8 | addition |
| OC/N=C(\OC(O)F)SCF | 83.7 ± 0.8 |  |

---

CP1CSC1Cl.O=C=NC(=O)O

| product | barrier (kcal/mol) | kind |
|---|---|---|
| CP1O/C(O)=N\C(=O)CSC1Cl | 52.9 ± 0.9 |  |
| CP1CSC(Cl)C(=O)/N=C(/O)O1 | 56.2 ± 0.8 |  |
| CP1O[C@](O)(N=C=O)CS[C@@H]1Cl | 74.6 ± 0.8 |  |

---

C=NC1C=C1

| product | barrier (kcal/mol) | kind |
|---|---|---|
| C1=CCN=C1 | 35.3 ± 0.3 | [1,3] shift of a group |
| C#N.C1=CC1 | 47.5 ± 0.4 | loss of hydrogen cyanide |

---

N#CC/C=N/O.N/C=C/ON

| product | barrier (kcal/mol) | kind |
|---|---|---|
| N=CC(ON)C(=N)C/C=N/O | 22.4 ± 0.8 | addition |
| N#C/C=C/N(O)C(CN)ON | 33.6 ± 0.8 | addition |
| N#CCCN(O)C(C=N)ON | 34.5 ± 0.8 | addition |
| N=C(C/C=N/O)N/C=C/ON | 52.4 ± 0.8 | addition |

---

N=C[C@H](S)O[C@@H](O)F

| product | barrier (kcal/mol) | kind |
|---|---|---|
| F.N=CC(S)OC=O | 40.8 ± 0.6 | loss of hydrogen fluoride |
| N=CC(O)S.O=CF | 46.4 ± 0.6 |  |
| N=CC=S.OC(O)F | 47.2 ± 0.6 |  |
| N[C@H]1O[C@@H](F)O[C@H]1S | 52.9 ± 0.6 |  |
| N[C@@H]1S[C@@H]1O[C@@H](O)F | 54.2 ± 0.6 |  |
| N/C=C/S.O=C(O)F | 58.6 ± 0.6 |  |

---

C=N[C@]1(C)[C@@H](C)C[C@]1(C)N

| product | barrier (kcal/mol) | kind |
|---|---|---|
| C/N=C(/C)C(C)CC(C)=N | 34.2 ± 0.7 |  |
| C#[N+][C-](C)C(C)(N)CCC | 72.0 ± 0.7 |  |
| C=NC(C)(C(C)=N)C(C)C | 89.8 ± 0.7 |  |

---

C=C1CN1

| product | barrier (kcal/mol) | kind |
|---|---|---|
| N=C1CC1 | 37.9 ± 2.0 | [1,3] shift of a group |
| C=[C-][NH+]=C | 49.7 ± 0.3 | ring opening |
| C=C=NC | 53.6 ± 0.3 |  |
| C=CC=N | 63.5 ± 0.3 |  |
| C1C2CN12 | 69.2 ± 0.4 |  |
| C#CCN | 82.1 ± 0.3 |  |
| CC1=CN1 | 96.5 ± 0.3 | [1,3] hydrogen shift |